Calculated barriers (gas phase, no zero-point energy; closed-shell steps only; machine-learned potential)

CC[C@@](O)(CN)[C@@H:1]([CH3:2])[NH2:3]>>CCC(O)(CN)[CH:1]=[CH2:2].[NH3:3]
broken C1–N3, C2–H4; formed N3–H4
barrier 69.3 ± 0.6 kcal/mol

CC[C@@:1]([C@@H](C)N)([OH:2])[CH2:3]N>>CC/[C:1](C(C)N)=[CH:3]\N.[OH2:2]
broken C1–O2, C3–H4; formed O2–H4
barrier 70.5 ± 0.6 kcal/mol

CC[C@@](O)(CN)[C@@H:1]([CH3:2])[NH2:3]>>CCC(O)(CN)[CH:1]=[NH:3].[CH4:2]
broken C1–C2, N3–H4; formed C2–H4
barrier 86.0 ± 2.1 kcal/mol

C[C@@H](N)[C@:2](CN)([CH2:1]C)[OH:3]>>CC(N)[C:2](CN)=[O:3].C[CH3:1]
broken C1–C2, O3–H4; formed C1–H4
barrier 86.9 ± 0.6 kcal/mol